Isomers by computed energy, kcal/mol (electronic energies, gas phase; best shapes found; ±0.4 kcal/mol)

[C-]#[N+][C@@H](C)[Si@@H](F)C(=N)Br  0.0
C[C@@H]1N=C=N[C@H](Br)[Si@@H]1F  10.3
C[C@@H]1N=C2N[C@@]2(Br)[Si@@H]1F  37.8

---

O=CCC(=O)c1ccco1  0.0
O=C(/C=C/O)c1ccco1  2.3
O=C1C=COC12CC=CO2  7.6
O=CC=C=CC(=O)CC=O  30.5
C=COC1C=CC(=C=O)O1  45.5
O=C[C@@H]1C(=O)[C@]12C=CCO2  49.9
C=COC1C=COC1=C=O  51.4